Isomers by computed energy, kcal/mol (electronic energies, gas phase; best shapes found; ±0.7 kcal/mol)

C[C@@H]1CCC(O)(O)[C@]2(CS2)C1  0
CCC(C)/C=C(/CS)C(=O)O  3
CC(/C=C/CS)CCC(=O)O  4
CC1C=C(CS)C(O)(O)CC1  4
C[C@@H]1CCC(O)(O)[C@@H]2CS[C@@H]12  9

CBS/C=N/CN(C)C  0
CBS/C=N\CN(C)C  1
BS/C(C)=N/CN(C)C  10
CS[BH2-]C#[N+]CN(C)C  14
C[BH2-][SH+]C1=NCN(C)C1  23
C[BH2-][S+]=C=NCN(C)C  23

CCON1CN=C(C)CC1C  0
CCON1CNC(C)=CC1C  5
C=CC/C(C)=N\CNOCC  25
C=C=NCN(OCC)C(C)C  34

C=C1N(C=O)CCC1(F)S  0
C[C@H]1[C@H](C(F)=S)CN1C=O  15
CC1(C(F)=S)CCN1C=O  15
C[C@@]12[C@@H](CN1C=O)[C@@]2(F)S  35
C[C@@]12[C@H]3CN1[C@@H](O)S[C@]32F  44